Loss of water, calculated reaction energy (gas phase, electronic energies; products apart; closed-shell steps only; machine-learned potential)

reaction energy in eV
CC#C[C@H](O)C[C@H]1CO1>>C=C=C=CCC1CO1.O  0.97 ± 0.02
NC(=O)CCO>>C=CC(N)=O.O  0.64 ± 0.02
CC(O)CN>>CC1CN1.O  1.15 ± 0.02
COc1ccc(CCO)cc1>>C=Cc1ccc(OC)cc1.O  0.46 ± 0.02
CCC(O)CCl>>C/C=C/CCl.O  0.61 ± 0.02
CS(=O)(=O)CC(O)CCl>>CS(=O)(=O)C/C=C\Cl.O  0.67 ± 0.03
CC(C)(C)CC(O)CF>>CC(C)(C)C/C=C/F.O  0.57 ± 0.03
CC(O)B(O)O>>C=CB(O)O.O  0.56 ± 0.02
COCCC(O)CCO>>COC/C=C/CCO.O  0.61 ± 0.02
OC(CCl)CBr>>Cl/C=C\CBr.O  0.69 ± 0.02
COCC(O)CS>>COC/C=C/S.O  0.64 ± 0.02
CCCC(O)NC>>CC/C=C\NC.O  0.61 ± 0.02
CC(C)C(C)O>>C=CC(C)C.O  0.64 ± 0.01
N#CCC(O)CC#N>>N#C/C=C\CC#N.O  0.65 ± 0.02
C#CCC(O)CP(C)C>>C#C/C=C/CP(C)C.O  0.52 ± 0.03